Lowest calculated barriers found (electronic energies, gas phase; products apart; closed-shell steps only)

N=CC1=CNCC1
  N=CC1C=[NH+][CH-]C1   energy change 39.2 ± 0.5 kcal/mol, Ea = 65.3 ± 0.5 kcal/mol
  C=[NH+][CH-]C(=C)C=N   energy change 37.0 ± 0.5 kcal/mol, Ea = 75.1 ± 2.1 kcal/mol
  N/C=C1\C=NCC1   energy change -0.5 ± 0.5 kcal/mol, Ea = 77.6 ± 0.5 kcal/mol
  C#N.C1=CNCC1   energy change 17.1 ± 0.5 kcal/mol, Ea = 77.8 ± 2.1 kcal/mol

CC1(Cl)[O+]2C3OC[B-]321
  C/C(Cl)=[B-]1/C[O+]=CO1   energy change -49.6 ± 0.6 kcal/mol, Ea = 11.2 ± 0.6 kcal/mol

C=C(C)C(=O)/N=C/F
  C=C(C)/C(O)=N/[C]F   energy change 42.8 ± 0.6 kcal/mol, Ea = 43.6 ± 0.6 kcal/mol

CCC(=N)C1(ONC)CS1
  CCC(=N)C(=O)CSNC   energy change -40.0 ± 0.7 kcal/mol, Ea = 41.2 ± 2.2 kcal/mol
  CCC(=N)/C(=C\S)ONC   energy change 0.3 ± 0.7 kcal/mol, Ea = 52.9 ± 2.1 kcal/mol
  CCC(=N)CC(=S)ONC   energy change -13.0 ± 0.7 kcal/mol, Ea = 64.1 ± 2.1 kcal/mol